Lowest calculated barriers found (gas phase, no zero-point energy; products apart; from a machine-learned potential, ±0.6 kcal/mol)

reactant: CC1(F)NN1C(=N)/N=C\Cl
product: CC1(F)[N-]N1C(N)=[N+]=CCl
barrier: 32.9 kcal/mol
reaction energy: 21.6 kcal/mol

reactant: CC1(F)NN1C(=N)/N=C\Cl
product: C/C(F)=[NH+]\[N-]C(=N)/N=C\Cl
barrier: 35.2 kcal/mol
reaction energy: -1.8 kcal/mol

reactant: C=C=C(BC)C(N)O
product: C=C=C(C=O)[BH-](C)[NH3+]
barrier: 40.9 kcal/mol
reaction energy: -23.2 kcal/mol

reactant: C=C=C(BC)C(N)O
product: CBC#CC.N=CO
barrier: 43.4 kcal/mol
reaction energy: 4.5 kcal/mol

reactant: C=C=C(BC)C(N)O
product: C=C=C(BC)C=N.O
barrier: 51.2 kcal/mol
reaction energy: 11.0 kcal/mol

reactant: C=C=C(BC)C(N)O
product: C#C/C(BC)=C/N.O
barrier: 57.0 kcal/mol
reaction energy: 7.6 kcal/mol